Computed reactions, easiest found (electronic energies, gas phase; products apart; closed-shell steps only; ±0.6 kcal/mol)

reaction, barrier, reaction energy (kcal/mol)
CC1=C(C)[C@]2(N)C[C@H]1O2 -> CC1=C(N)C[C@H]2O[C@@]12C | 15.7 | -18.8
CC1=C(C)[C@]2(N)C[C@H]1O2 -> C=C/C(C)=C(/C)C(N)=O | 31.6 | -36.3
CC1=C(C)[C@]2(N)C[C@H]1O2 -> C/C=C(\C)C1CC(=N)O1 | 76.8 | -16.1
B[C@]1(N(C)C#C)CCO[C@H]1C -> C=C=[N+](C)[C@@]12[BH2-][C@@H]1CO[C@H]2C | 38.7 | 15.8
B[C@]1(N(C)C#C)CCO[C@H]1C -> BC/C(=C/C)N(C)C#C.C=O | 61.0 | 24.3
B[C@]1(N(C)C#C)CCO[C@H]1C -> C#C[NH+](C)[BH2-]C1=CCOC1C | 67.9 | -9.1
C=C1NC[SiH]1NC -> CN[SiH]1CN=C1C | 62.2 | -6.1
C=C1NC[SiH]1NC -> C=NC(=C)/[Si-]=[NH+]\C.[H][H] | 69.7 | 39.6
C=C1NC[SiH]1NC -> C=C(NC)/[SiH]=N/C | 72.8 | 20.4
C=C1NC[SiH]1NC -> C[C@]12CN[Si@H]1CN2 | 76.7 | 8.4